Calculated reaction energies (gas phase, electronic energies; reactants and products apart; closed-shell steps only; ±0.6 kcal/mol)

{"reactant": "BO.OCc1cccs1", "reactions_kcal_mol": [{"product": "OBC1(CO)CC=CS1", "reaction_energy": -15.0, "type": "addition"}, {"product": "OBC1(CO)C=CCS1", "reaction_energy": -14.7, "type": "addition"}, {"product": "BO[C@@H]1C=CS[C@H]1CO", "reaction_energy": 4.9, "type": "addition"}, {"product": "BOC1(CO)C=CCS1", "reaction_energy": 3.6, "type": "addition"}, {"product": "BO[C@@H]1C=C[C@@H](CO)S1", "reaction_energy": 5.9, "type": "addition"}]}
{"reactant": "CC(=O)NCC(=S)OCCc1ccccc1", "reactions_kcal_mol": [{"product": "C.O=C=NCC(=S)OCCc1ccccc1", "reaction_energy": 25.2, "type": "loss of methane"}]}
{"reactant": "CN1C(=O)C(C)(O)C1=O", "reactions_kcal_mol": [{"product": "CC(O)=C=O.CN=C=O", "reaction_energy": 41.5, "type": "retro-[2+2] cycloaddition"}, {"product": "C/N=C1\\OC(=O)C1(C)O", "reaction_energy": 18.4, "type": "[1,3] shift of a group"}, {"product": "CN1C(=O)[C@@]2(C)O[C@@]12O", "reaction_energy": 42.0}, {"product": "COC1=NC(=O)C1(C)O", "reaction_energy": 26.8, "type": "[1,3] shift of a group"}]}